Calculated reactions, lowest barriers found (electronic energies, gas phase; products apart; closed-shell steps only; machine-learned potential)

From Nc1ccc(C2CN2O)cc1

| product | barrier (eV) | reaction energy (eV) |
|---|---|---|
| NC1=CC/C(=C\CN=O)C=C1 | 1.83 ± 0.03 | 1.04 ± 0.03 |
| C/C(=N/O)c1ccc(N)cc1 | 2.48 ± 0.09 | -1.11 ± 0.03 |
| [NH2+]=C1C=CC(=CCN[O-])C=C1 | 3.01 ± 0.04 | 0.72 ± 0.09 |
| NC1=C[C@@H]2ON3C[C@@H]3[C@H]2C=C1 | 3.49 ± 0.03 | 1.41 ± 0.03 |


From CC(=O)C1CN1N

| product | barrier (eV) | reaction energy (eV) |
|---|---|---|
| C/C(O)=C/CN=N | 0.38 ± 0.02 | -0.41 ± 0.02 |
| C[C@@]1(O)NN2C[C@@H]21 | 2.38 ± 0.02 | 0.55 ± 0.02 |
| CC(=O)C1=NC1.N | 2.62 ± 0.02 | 0.12 ± 0.02 |
| CC(=O)C1[CH-]N1[NH3+] | 2.66 ± 0.02 | 2.45 ± 0.02 |
| C1=NC1.CC(N)=O | 2.70 ± 0.02 | -0.22 ± 0.02 |
| C=C(O)C1CN1N | 3.12 ± 0.02 | 0.50 ± 0.02 |


From FC(F)(F)c1ccc(N2CC2)cc1

| product | barrier (eV) | reaction energy (eV) |
|---|---|---|
| FC(F)(F)C1=CC2CCN=C2C=C1 | 2.40 ± 0.10 | -0.28 ± 0.04 |
| FC(F)(F)C1=CCC(N2CC2)=C=C1 | 4.77 ± 0.04 | 3.16 ± 0.04 |


From CS(=O)N1CC1C(F)(F)F

| product | barrier (eV) | reaction energy (eV) |
|---|---|---|
| CS1=NC(C(F)(F)F)CO1 | 2.13 ± 0.03 | 0.23 ± 0.03 |
| [CH2-][S+](O)N1CC1C(F)(F)F | 2.37 ± 0.03 | 1.60 ± 0.03 |
| C=S=O.FC(F)(F)C1CN1 | 2.65 ± 0.03 | 0.88 ± 0.03 |
| CS(=O)N1CC1=C(F)F.F | 3.74 ± 0.03 | 2.00 ± 0.03 |


From COCN1CC1C(C)(C)C

| product | barrier (eV) | reaction energy (eV) |
|---|---|---|
| CO/C=N/CCC(C)(C)C | 3.02 ± 0.09 | -1.02 ± 0.03 |


From CCC1CN1[SiH3]

| product | barrier (eV) | reaction energy (eV) |
|---|---|---|
| C=[N+]([SiH3])[CH-]CC | 2.15 ± 0.02 | 1.01 ± 0.02 |
| CC/C(C)=N/[SiH3] | 2.74 ± 0.09 | -0.77 ± 0.02 |
| CCC/C=N\[SiH3] | 2.89 ± 0.09 | -0.49 ± 0.02 |
| C/C=C/CN[SiH3] | 2.91 ± 0.02 | -0.45 ± 0.02 |
| CCCCN=[SiH2] | 2.94 ± 0.09 | 0.42 ± 0.02 |
| C/C=C\CN[SiH3] | 3.00 ± 0.02 | -0.38 ± 0.02 |
| CCC(C)N=[SiH2] | 3.07 ± 0.09 | 0.28 ± 0.02 |
| CC[C@@H]1N[C@H]1[SiH3] | 3.36 ± 0.02 | 0.51 ± 0.02 |


From C#CC1CN1CO

| product | barrier (eV) | reaction energy (eV) |
|---|---|---|
| C=C=CC/N=C\O | 1.65 ± 0.02 | -1.06 ± 0.02 |
| C#CC1CN1.C=O | 2.04 ± 0.02 | 0.80 ± 0.02 |
| C=C1OCN2CC12 | 2.49 ± 0.02 | -1.26 ± 0.02 |
| C#CC(O)CN=C | 2.64 ± 0.02 | -0.48 ± 0.02 |
| C=NCC=C=CO | 2.83 ± 0.02 | -0.48 ± 0.02 |


From CCC1CN1B(O)O

| product | barrier (eV) | reaction energy (eV) |
|---|---|---|
| CC/C(C)=N/B(O)O | 3.02 ± 0.09 | -0.73 ± 0.02 |
| CCC1[CH-][NH+]1B(O)O | 3.06 ± 0.02 | 1.93 ± 0.02 |
| CCC1C=N1.OBO | 3.63 ± 0.02 | 2.46 ± 0.02 |
| CC1CN(B(O)O)C1 | 4.27 ± 0.02 | -0.25 ± 0.02 |